Calculated reaction path (electronic energies, gas phase; machine-learned potential, ±0.7 kcal/mol)

CCC1BN1 → BN/C=C/C

Start (Å)
C 0.37 -1.17 1.24
C -0.47 -0.57 0.11
C -0.06 0.85 -0.18
B 0.83 1.27 -1.40
N -0.50 1.46 -1.45
H 0.07 -2.19 1.45
H 1.42 -1.16 0.98
H 0.25 -0.59 2.16
H -1.53 -0.61 0.38
H -0.35 -1.17 -0.79
H -0.14 1.51 0.69
H 1.83 1.40 -2.00
H -1.39 1.74 -1.84

Saddle point (Å), 35.3 kcal/mol above the start
C 0.32 -1.12 1.09
C -0.40 -0.25 0.09
C -0.17 1.18 0.08
B 0.51 0.67 -1.23
N -0.55 1.71 -1.21
H 0.39 -2.15 0.75
H 1.32 -0.74 1.27
H -0.23 -1.11 2.03
H -1.41 -0.58 -0.17
H 0.00 -0.56 -1.19
H 0.36 1.74 0.83
H 1.66 0.57 -1.49
H -1.48 1.42 -1.49

Product (Å), -24.6 kcal/mol from the start
C -0.25 -0.21 2.24
C -0.59 -0.30 0.78
C 0.21 0.15 -0.18
B 0.73 0.56 -2.58
N -0.08 0.08 -1.55
H -0.19 -1.19 2.69
H 0.70 0.30 2.38
H -1.02 0.35 2.78
H -1.53 -0.77 0.51
H 0.36 0.44 -3.70
H 1.16 0.63 0.04
H 1.77 1.08 -2.30
H -0.95 -0.36 -1.77

Changing bonds at start, saddle and product (Å; atoms numbered as listed): C2–H10 1.09, 1.37, 4.65; C3–B4 1.57, 1.56, 2.49; B4–H10 2.78, 1.34, 1.19


C=C1CCC(C)(ON)CC1 → C=C1CCC(=C)CC1.NO

Start (Å)
C -2.20 -2.21 0.57
C -1.28 -1.27 0.36
C -0.65 -0.48 1.48
C -0.13 0.86 0.97
C 0.98 0.67 -0.06
C 2.34 0.51 0.61
O 1.16 1.89 -0.81
N 0.00 2.16 -1.62
C 0.69 -0.52 -0.98
C -0.79 -0.91 -1.02
H -2.62 -2.79 -0.24
H -2.56 -2.43 1.57
H -1.37 -0.33 2.29
H 0.18 -1.05 1.91
H 0.24 1.48 1.80
H -0.95 1.41 0.50
H 3.10 0.31 -0.14
H 2.31 -0.32 1.31
H 2.60 1.42 1.15
H 0.38 2.24 -2.56
H -0.26 3.10 -1.35
H 1.05 -0.28 -1.98
H 1.27 -1.38 -0.63
H -1.36 -0.06 -1.39
H -0.95 -1.74 -1.71

Saddle point (Å), 63.5 kcal/mol above the start
C -2.21 -2.38 0.10
C -1.20 -1.51 0.14
C -0.73 -0.88 1.43
C -0.05 0.47 1.17
C 1.12 0.30 0.26
C 2.34 0.99 0.46
O 0.69 1.88 -1.10
N -0.43 2.72 -1.02
C 1.02 -0.81 -0.74
C -0.43 -1.10 -1.09
H -2.51 -2.85 -0.83
H -2.77 -2.64 0.99
H -1.57 -0.76 2.11
H -0.02 -1.55 1.92
H 0.27 0.93 2.11
H -0.76 1.15 0.69
H 3.22 0.60 -0.03
H 2.49 1.47 1.42
H 1.78 1.88 -0.35
H -0.56 3.14 -1.94
H -0.21 3.48 -0.38
H 1.61 -0.55 -1.62
H 1.48 -1.70 -0.29
H -0.86 -0.18 -1.50
H -0.51 -1.87 -1.86

Product (Å), +14.4 kcal/mol from the start
C -2.30 -2.16 0.09
C -1.19 -1.43 0.22
C -0.70 -0.94 1.56
C 0.11 0.35 1.40
C 1.31 0.12 0.52
C 2.44 0.82 0.64
O 0.85 2.47 -1.75
N -0.48 2.75 -1.26
C 1.14 -0.95 -0.54
C -0.33 -1.05 -0.96
H -2.62 -2.53 -0.88
H -2.92 -2.40 0.94
H -1.55 -0.78 2.23
H -0.07 -1.70 2.02
H 0.43 0.73 2.37
H -0.52 1.11 0.95
H 3.28 0.66 -0.03
H 2.56 1.56 1.42
H 1.24 1.98 -1.01
H -1.08 2.44 -2.02
H -0.53 3.76 -1.27
H 1.78 -0.75 -1.39
H 1.45 -1.91 -0.12
H -0.65 -0.08 -1.34
H -0.46 -1.77 -1.77

Bond lengths, start to saddle to product (Å; atoms in order): C5–O7 1.44, 2.13, 3.29; C6–H19 1.09, 1.32, 2.35; O7–H19 2.48, 1.32, 0.96


COP(=O)(OC)OCSC → C=O.COP(=O)(OC)SC (loss of formaldehyde)

Start (Å)
C -2.97 0.28 -1.61
O -1.70 0.78 -1.17
P -0.51 -0.24 -1.03
O -0.18 -1.06 -2.18
O -0.96 -1.05 0.26
C -0.30 -2.28 0.56
O 0.67 0.70 -0.59
C 0.57 1.48 0.61
S 1.44 0.75 1.99
C 3.13 0.98 1.40
H -2.84 -0.29 -2.53
H -3.41 -0.34 -0.84
H -3.59 1.15 -1.80
H -0.14 -2.86 -0.35
H -0.96 -2.82 1.24
H 0.65 -2.08 1.05
H -0.47 1.61 0.91
H 1.01 2.45 0.37
H 3.35 2.04 1.29
H 3.27 0.46 0.45
H 3.79 0.54 2.15

Saddle point (Å), 64.3 kcal/mol above the start
C -2.85 0.05 -0.70
O -1.57 0.69 -0.76
P -0.22 -0.10 -0.55
O 0.61 -0.71 -1.59
O -0.88 -1.30 0.32
C -0.07 -2.43 0.62
O 0.55 1.82 -1.06
C 0.47 2.37 0.09
S 0.92 0.69 1.22
C 2.58 0.49 0.52
H -2.87 -0.82 -1.36
H -3.09 -0.26 0.31
H -3.56 0.80 -1.05
H 0.29 -2.89 -0.30
H -0.68 -3.12 1.18
H 0.79 -2.13 1.23
H -0.51 2.58 0.53
H 1.24 3.10 0.38
H 2.98 1.47 0.27
H 2.51 -0.12 -0.38
H 3.20 0.01 1.28

Product (Å), +24.5 kcal/mol from the start
C -2.30 0.03 -1.28
O -1.21 0.39 -0.41
P -0.20 -0.74 0.01
O 0.23 -1.63 -1.07
O -0.98 -1.44 1.19
C -0.48 -2.69 1.68
O 1.21 3.49 -0.72
C 0.42 3.33 0.18
S 1.32 0.25 0.97
C 2.46 0.43 -0.44
H -1.90 -0.38 -2.21
H -2.94 -0.70 -0.80
H -2.84 0.94 -1.48
H -0.36 -3.40 0.86
H -1.21 -3.06 2.39
H 0.48 -2.53 2.18
H -0.53 2.80 0.02
H 0.62 3.70 1.20
H 2.14 1.26 -1.07
H 2.49 -0.50 -0.99
H 3.43 0.65 -0.01

Bond lengths, start to saddle to product (Å; atoms in order): P3–O7 1.58, 2.13, 4.52; C8–S9 1.79, 2.07, 3.30; P3–S9 3.73, 2.25, 2.06